Addition: 25 computed examples (electronic energies, gas phase; relative to separate molecules; closed-shell steps only)

barrier in eV
C=C(BC)NO.N#C[C@H]1O[C@@H]1F → CB/C(CC(=N)[C@H]1O[C@@H]1F)=N\O: 0.89 ± 0.04
C=CCSCO.FC1=CPC1 → OCSCCCC1(F)C=PC1: 1.07 ± 0.03
C=N/C(Cl)=C\F.O=C1CNC1S → O=C1CNC1SCN/C(Cl)=C\F: 1.13 ± 0.04
Nc1ccccc1.O=S=O → N=C1C=CC=CC1S(=O)O: 1.15 ± 0.03
ClC1=C[C@H]2S[C@@H]12.O=CCC(=O)F → O=C(F)/C=C/O[C@H]1[C@H](Cl)[C@@H]2S[C@H]12: 1.28 ± 0.04
ClC1=C[C@H]2S[C@@H]12.O=CCC(=O)F → O=C/C=C(\F)O[C@]1(Cl)C[C@H]2S[C@H]21: 1.28 ± 0.04
BO.O=S=O → BOS(=O)O: 1.42 ± 0.02
O=S=O.[SiH4] → O=[SH]O[SiH3]: 1.49 ± 0.01
C=N/C(Cl)=C\F.O=C1CNC1S → C/N=C(/Cl)[C@H](F)S[C@@H]1NCC1=O: 1.49 ± 0.04
C=CC(=C)C.O=S=O → C=C=C(C)CS(=O)O: 1.51 ± 0.02
C=C(CF)CCl.CO/C=C/CP → CO[C@H](/C=C/P)C[C@@H](CF)CCl: 1.57 ± 0.04
CCC=C(F)F.N=CC1CCO1 → C/C=C\C(F)(F)[C@H](N)[C@@H]1CCO1: 1.68 ± 0.04
C[SiH2]CC=S.O=C/C=C/CF → C[Si@H](CC=S)[C@@H](/C=C\O)CF: 1.71 ± 0.03
C=C/C=C\OC.O=S=O → C=C=CC(OC)S(=O)O: 1.80 ± 0.03
C/C(C=S)=C\N.C=C(CO)CP → C=C(CP)C(O)S/C=C(/C)CN: 1.88 ± 0.09
CN1NSC1=O.CSSN(C)O → CSSN(C)OC1(O)SNN1C: 1.96 ± 0.04
CC1=CC(C)C1.SN1CCNS1 → C[C@H]1C[C@@H](C)[C@@H]1SN1CCNS1: 2.19 ± 0.09
C=NC(C)=S.C[Si](C)(O)NS → C/N=C(/C)SC[Si](C)(O)NS: 2.20 ± 0.03
C=C/C=C\OC.O=S=O → C=C=CC(OC)O[SH]=O: 2.25 ± 0.03
C=C/C=C\OC.O=S=O → C=C/C(=C\OC)S(=O)O: 2.35 ± 0.03
C#C[C@H]1C[C@H]1C.OC(CF)CF → C[C@@H]1C[C@@H]1/C=C/OC(CF)CF: 2.50 ± 0.04
ClC1CCSS1.O=C=CCCF → O=C(CCCF)[C@H]1CSS[C@H]1Cl: 2.72 ± 0.04
C=NC(C)=S.C[Si](C)(O)NS → C=NC(C)SO[Si](C)(C)NS: 2.80 ± 0.03
CC(=O)O.O=S=O → O=C(O)CS(=O)O: 3.01 ± 0.02
FCOC(F)Br.N/C(Br)=C\Cl → N[C@H](Br)[C@H](Cl)[C@H](F)O[C@H](F)Br: 4.38 ± 0.04